[R]CC(=O)OC(C)=O with dimethylborane (addition): computed barriers for 5 substituents R (gas phase, no zero-point energy; relative to separate molecules; lowest routes found; ±4 kJ/mol)

R = methylthio: CBC.CSCC(=O)OC(C)=O → CSCC(=O)OC(C)OB(C)C

barrier, reaction energy (kJ/mol)
nitro: 36, -208
2-oxopropyl: 33, -204
methylthio: 36, -207
acetyl: 31, -201
methylsulfonyl: 37, -207